Calculated reactions (electronic energies, gas phase; relative to separate molecules; closed-shell steps only; machine-learned potential)

{"reactant": "C[C@]12C=C[C@](C)(C1)C2", "reactions_ev": [{"product": "CC1=C[C@@H]2C[C@]2(C)C1", "barrier": 1.62, "error": 0.01, "type": "[1,3] shift of a group"}, {"product": "C[C@@]12C[C@H]3[C@@H]1[C@@]3(C)C2", "barrier": 3.68, "error": 0.01}, {"product": "C=CC1(C)CC(=C)C1", "barrier": 4.47, "error": 0.01}]}

---

{"reactant": "C=C(Cl)C(C)Cl", "reactions_ev": [{"product": "C=CC(=C)Cl.Cl", "barrier": 2.42, "error": 0.02, "type": "loss of hydrogen chloride"}, {"product": "CC1CC1(Cl)Cl", "barrier": 2.81, "error": 0.09}, {"product": "C#CC(C)Cl.Cl", "barrier": 3.15, "error": 0.02, "type": "loss of hydrogen chloride"}, {"product": "C=C=C(C)Cl.Cl", "barrier": 3.29, "error": 0.02, "type": "loss of hydrogen chloride"}]}

---

{"reactant": "Br[C@]12C[C@H]1C2.C/C(F)=C1\\CS1", "reactions_ev": [{"product": "C/C(F)=C\\CSC1C=C(Br)C1", "barrier": 2.38, "error": 0.04}]}

---

{"reactant": "BrC1NO1.NN1BCS1", "reactions_ev": [{"product": "NN1SC[BH-]1[NH+]1OC1Br", "barrier": 0.11, "error": 0.03, "type": "addition"}]}

---

{"reactant": "C=C(O)N(O)C(=O)C(=O)ON", "reactions_ev": [{"product": "C=C=O.NOC(=O)/C(O)=N\\O", "barrier": 1.11, "error": 0.03, "type": "loss of ketene"}, {"product": "CC(=O)N(O)C(=O)C(=O)ON", "barrier": 2.38, "error": 0.03, "type": "[1,3] hydrogen shift"}]}

---

{"reactant": "C=C(C)O/C(C)=C/Br", "reactions_ev": [{"product": "C#CC.CC(=O)CBr", "barrier": 2.46, "error": 0.03}, {"product": "C=C=C.CC(=O)CBr", "barrier": 2.58, "error": 0.03}, {"product": "C=C=CBr.CC(C)=O", "barrier": 2.6, "error": 0.03, "type": "loss of acetone"}, {"product": "CC#CBr.CC(C)=O", "barrier": 2.69, "error": 0.02, "type": "loss of acetone"}, {"product": "C=C(C)C(Br)C(C)=O", "barrier": 2.74, "error": 0.02, "type": "[1,3] shift of a group"}, {"product": "C=C1OC(C)(C)C1Br", "barrier": 2.8, "error": 0.03}, {"product": "CC1=[O+][C-](C)C(Br)C1", "barrier": 2.89, "error": 0.09, "type": "ring closure (ring of 5)"}, {"product": "CC(=O)C/C(C)=C/Br", "barrier": 2.9, "error": 0.03, "type": "[1,3] shift of a group"}, {"product": "C#CC.C/C(O)=C\\Br", "barrier": 3.5, "error": 0.02}]}